Loss of hydrogen sulfide, calculated barrier (gas phase, electronic energies; closed-shell steps only)

barrier in kcal/mol
C=C(N)C(O)(S)C=O | C=C(N)C(=O)C=O.S | 42.5 ± 0.6
NC1=NCC(O)(S)C1 | NC1=NCC(=O)C1.S | 49.7 ± 0.6
CO/C(C)=C(/O)S | COC(C)=C=O.S | 51.3 ± 0.5
C[C@]1(S)SC[C@@H]2C[C@@]21C | C=C1SC[C@@H]2C[C@]12C.S | 51.6 ± 0.7
CCC1(S)CNCO1 | CCC1=CNCO1.S | 54.2 ± 0.6
N#C/C(CS)=C(\N)C=O | C=C(C#N)C(N)=C=O.S | 60.5 ± 2.1